Calculated reactions, lowest barriers found (gas phase, no zero-point energy; reactants and products apart; closed-shell steps only; machine-learned potential)

product, barrier, reaction energy (kcal/mol)

From C=NC(=O)C1(C)N=CSN1O
C=N.CC12N=CSN1OC2=O	37 ± 1	+10 ± 1
C=NC(=O)C(C)(N=O)NC=S	47 ± 1	+3 ± 1
C=NC(=O)C(C)(N=O)/N=C\S	61 ± 2	+20 ± 1

---

From C1=C/C(=C/c2ccccc2)[S+]=C1
C1=CC=C2C(=C1)CC21C=CC=[S+]1	86 ± 1	+28 ± 1
C#C/C=C\C=[S+]\c1ccccc1	118 ± 2	+54 ± 1

---

From C/C=C1\NC(O)=C1N(C)C
C/C=C(\N)C(=C=O)N(C)C	50 ± 1	-17 ± 1

---

From B[C@H]1[C@@H](NN)C[C@@H]1C
C[C@@H]1BC[C@@H](NN)C1	30 ± 1	-28 ± 1
B[C@H]1C(=N)C[C@@H]1C.N	74 ± 1	-17 ± 1

---

From CC[C@@H]1C=CC[C@@H](C)C1=O
C=C.CC1CC=CC=C1O	59 ± 1	+35 ± 1
CCC1=C(O)C(C)CC=C1	69 ± 1	+8 ± 1
CCC1C=CCC(C)=C1O	73 ± 1	+8 ± 1
C/C=C\C=C/C(C=O)CC	80 ± 1	+25 ± 1
CCC/C=C\CC(C)=C=O	87 ± 1	+28 ± 1
CC[C@]1(C=O)C=CC[C@H]1C	106 ± 1	+10 ± 1

---

From CC#C[C@@H]1OCCO[C@@H]1F
CC=C=CC(F)OCC=O	60 ± 1	+3 ± 1
CC1=C=CC(F)OCCO1	70 ± 1	+6 ± 1
C=C=C=CC(F)OCCO	74 ± 1	+20 ± 1
CC#CC(C=O)OCCF	80 ± 1	+11 ± 1
C=CO[C@H](F)[C@@H](O)C#CC	86 ± 1	+9 ± 1
C=CO[C@@H](C#CC)[C@H](O)F	89 ± 1	+7 ± 1

---

From CCC(F)[SH+][BH-]1CC(=O)C1=O
CCC(F)S[BH-](C#[O+])CC=O	22 ± 1	-44 ± 1
CCC(F)S[BH-](C)C#[O+].[C-]#[O+]	47 ± 1	-41 ± 1

---

From CCN(C)OSC
C=S.CCN(C)O	59 ± 1	+13 ± 1

---

From C=C1[SiH2]COC1F
C=C1C=[O+]C[SiH-]1.F	65 ± 1	+57 ± 1
C=C1[SiH-]C[OH+]C1F	77 ± 1	+73 ± 1
C/C(=C\F)[SiH2]C=O	80 ± 1	+6 ± 1

---

From CC(C)C(F)P.N=CCN=C=O
CC(C)C(F)P/C(O)=N\CC=N	50 ± 1	-4 ± 1
CC(C)C(F)PO/C=N/CC=N	65 ± 1	-8 ± 1

---

From CC1(CN)CS1.CSC(=N)ON
CC1(CNC(=N)ON)CS1.CS	40 ± 1	-5 ± 1

---

From BrC1NCCO1.O=C(Br)CP
Br.O=C(CP)N1CCOC1Br	14 ± 1	-9 ± 1